Calculated barriers (gas phase, no zero-point energy; relative to separate molecules; closed-shell steps only; from a machine-learned potential)

reaction, barrier (eV)
C=C1OCSC(C)(O)C1=C=S >> CC1(O)SCOC2=C1C(=S)C2  0.91 ± 0.03
C=C1OCSC(C)(O)C1=C=S >> C=C(OCS)C(=C=S)C(C)=O  1.74 ± 0.03
C=C1OCSC(C)(O)C1=C=S >> CC(=O)SCOC(C)=C=C=S  1.80 ± 0.04
C=C1OCSC(C)(O)C1=C=S >> C=C(OC=S)/C(C=S)=C(/C)O  1.98 ± 0.04
C=C1OCSC(C)(O)C1=C=S >> C=C1OCSC2(C)OC(S)=C12  2.67 ± 0.03
CC1=CNC(C)C1=O >> C/C(C=N)=C1\OC1C  2.66 ± 0.02
CC1=CNC(C)C1=O >> Cc1c[nH]c(C)c1O  3.05 ± 0.03
CC1=CNC(C)C1=O >> C=CC(=O)/C(C)=C\N  3.45 ± 0.03
CC1=CNC(C)C1=O >> C=CC(=O)C(C)C=N  3.57 ± 0.02
CC1=CNC(C)C1=O >> CC1=CN2[C@@H](C)[C@]12O  4.49 ± 0.02
CC1=CNC(C)C1=O >> CC1=CN2[C@@H](C)[C@@]12O  4.54 ± 0.03
N=Nc1nc(=N)o[nH]1.OC#C[SiH3] >> N=NC1=NC(N)(C([SiH3])=C=O)ON1  -0.11 ± 0.04
N=Nc1nc(=N)o[nH]1.OC#C[SiH3] >> Nc1n/c(=N\NC([SiH3])=C=O)[nH]o1  0.06 ± 0.04
N=Nc1nc(=N)o[nH]1.OC#C[SiH3] >> N=c1o[nH]/c(=N/N)n1[SiH2]C#CO  1.05 ± 0.04
N=Nc1nc(=N)o[nH]1.OC#C[SiH3] >> N=c1[nH]/c(=N\N[SiH2]C#CO)[nH]o1  1.39 ± 0.04
CC(=O)/C(C=O)=C(/C)Br >> C=C(Br)/C(=C\O)C(C)=O  1.19 ± 0.03
CC1(N)CCCC2=C1C2 >> C=C.C=C1C/C1=C(/C)N  2.15 ± 0.03
CC1(N)CCCC2=C1C2 >> C=C.C=C1C/C1=C(\C)N  2.20 ± 0.03
CC1(N)CCCC2=C1C2 >> C.NC1=C2CC2=CCC1  2.94 ± 0.03
CC1(N)CCCC2=C1C2 >> C[C@@]12CCC[C@H]3C[C@]31N2  3.03 ± 0.03
CC1(N)CCCC2=C1C2 >> CC1=C2C=C2CCC1.N  3.33 ± 0.03
CC1(N)CCCC2=C1C2 >> CCCC1=C(C(C)=N)C1  4.16 ± 0.03
O=C1NCCS1 >> OC1=NCCS1  2.26 ± 0.02
O=C1NCCS1 >> O=C=NCCS  2.99 ± 0.02
O=C1NCCS1 >> O=C=[NH+]CC[S-]  3.25 ± 0.09
O=C1NCCS1 >> C=CNC(=O)S  3.30 ± 0.09
O=C1NCCS1 >> O=C1[NH2+]C[CH-]S1  3.50 ± 0.02
C=C(CC)C(N)(N)O >> C=C(CC)C(N)=O.N  1.71 ± 0.02
C=C(CC)C(N)(N)O >> C=C(CC)C(=N)N.O  1.78 ± 0.02
C=C(CC)C(N)(N)O >> C=C(CC)C(=N)O.N  2.31 ± 0.02
C=C(CC)C(N)(N)O >> CCC(C)(N)C(N)=O  2.95 ± 0.02
C=C(CC)C(N)(N)O >> C=CCC.NC(N)=O  3.03 ± 0.02
CS/C([O-])=C(/C)F >> CO/C([S-])=C(\C)F  2.61 ± 0.02
CS/C([O-])=C(/C)F >> C/C(F)=C(\O)C[S-]  2.90 ± 0.02
C/C=C(/Br)CN(C)N >> C=C(Br)CC.CN=N  2.10 ± 0.02
C/C=C(/Br)CN(C)N >> Br.CC=C=CN(C)N  2.91 ± 0.02
C/C=C(/Br)CN(C)N >> C=NC/C(Br)=C\C.N  3.30 ± 0.02
CC1=CCNC(=C=CF)C1 >> C=CC1(C)CC(=N)/C1=C/F  2.37 ± 0.03
COC(C)(N)Br >> COC(C)=[NH2+].[Br-]  0.42 ± 0.02
COC(C)(N)Br >> Br.C=C(N)OC  0.77 ± 0.02
COC(C)(N)Br >> CBr.CC(N)=O  2.21 ± 0.02
C[C@@]1(CCl)C[C@@]1(C)Br >> C/C(CCl)=C(/C)CBr  2.09 ± 0.09
C[C@@]1(CCl)C[C@@]1(C)Br >> C[C@@]1(Cl)CC[C@@]1(C)Br  2.56 ± 0.03
C[C@@]1(CCl)C[C@@]1(C)Br >> Br.C=C1CC1(C)CCl  2.66 ± 0.03
C[C@@]1(CCl)C[C@@]1(C)Br >> C=C(C)C(C)(Br)CCl  2.86 ± 0.09
C[C@@]1(CCl)C[C@@]1(C)Br >> C=C(Br)CC(C)CCl  3.07 ± 0.09
C[C@@]1(CCl)C[C@@]1(C)Br >> C=C(CCl)C(C)(C)Br  3.14 ± 0.09